Calculated reaction path (gas phase, no zero-point energy; ±0.5 kcal/mol)

CC1=CNCCO1 → C=C.CC(=O)C=N (retro-[4+2] cycloaddition)

16
reactant, positions in Å
C 1.9 1.2 -0.7
C 0.7 0.4 -0.3
C 0.0 -0.4 -1.1
N -1.2 -1.0 -0.8
C -1.7 -0.5 0.5
C -0.6 -0.3 1.5
O 0.4 0.6 1.0
H 1.7 2.3 -0.6
H 2.8 1.0 -0.1
H 2.2 1.0 -1.7
H 0.4 -0.6 -2.1
H -1.2 -2.0 -0.8
H -2.4 -1.2 0.9
H -2.2 0.5 0.4
H -0.0 -1.3 1.7
H -0.9 0.1 2.5

16
transition state, 54 kcal/mol above the reactant
C 1.9 0.8 -1.5
C 1.0 0.6 -0.3
C 1.0 -0.6 0.5
N 0.0 -0.7 1.5
C -1.5 -1.0 0.9
C -1.9 0.1 0.2
O 0.1 1.4 -0.1
H 2.4 1.7 -1.4
H 1.3 0.7 -2.4
H 2.6 -0.0 -1.5
H 1.4 -1.5 0.1
H -0.1 0.3 1.8
H -2.0 -1.2 1.8
H -1.4 -1.9 0.3
H -1.8 0.2 -0.9
H -2.4 1.0 0.7

16
product, 19 kcal/mol relative to the reactant
C 2.2 0.7 -1.4
C 1.3 0.6 -0.2
C 1.4 -0.7 0.6
N 0.7 -1.0 1.6
C -2.6 -0.9 0.5
C -2.4 0.3 0.1
O 0.6 1.5 0.2
H 2.1 1.7 -1.8
H 1.9 -0.1 -2.1
H 3.2 0.5 -1.1
H 2.1 -1.5 0.2
H 0.1 -0.2 1.8
H -2.9 -1.1 1.6
H -2.5 -1.8 -0.1
H -2.1 0.5 -1.0
H -2.5 1.2 0.7

Bond lengths, start to saddle to product (Å; atoms in order): N4–C5 1.45, 1.64, 3.47; C6–O7 1.42, 2.37, 3.23


O=C(/C=C(\[O-])Cc1ccncc1)CO → O=C(CO)[C@@H]1C(=O)CC2=C[CH-]N=C[C@@H]21 (ring closure (ring of 5))

24
reactant, positions in Å
C -0.7 -3.0 1.7
C -1.5 -2.6 0.5
O -2.6 -3.1 0.3
C -1.0 -1.6 -0.4
C 0.2 -1.0 -0.3
O 1.1 -1.2 0.5
C 0.6 0.0 -1.5
O -1.4 -4.0 2.4
C 0.7 1.4 -0.9
C 1.8 1.7 -0.0
C 1.8 3.0 0.4
N 1.0 4.0 0.1
C -0.0 3.7 -0.7
C -0.2 2.4 -1.2
H 0.3 -3.4 1.3
H -0.5 -2.1 2.3
H -1.7 -1.4 -1.3
H 1.5 -0.3 -1.9
H -0.2 -0.0 -2.2
H -2.2 -4.1 1.9
H 2.5 1.0 0.2
H 2.6 3.3 1.1
H -0.7 4.5 -0.9
H -1.0 2.2 -1.9

24
transition state, 52 kcal/mol above the reactant
C -0.7 -1.1 1.7
C -1.5 -1.1 0.4
O -2.8 -1.2 0.5
C -0.9 -0.9 -0.8
C 0.5 -1.6 -1.1
O 0.7 -2.7 -0.8
C 1.4 -0.6 -1.7
O -1.5 -1.3 2.8
C 1.1 0.6 -1.0
C 1.9 1.2 -0.1
C 1.4 2.2 0.8
N 0.0 2.4 0.8
C -0.8 1.8 -0.1
C -0.3 0.8 -1.0
H 0.0 -1.9 1.6
H -0.2 -0.2 1.7
H -1.6 -1.1 -1.7
H 2.5 -1.0 -1.6
H 1.2 -0.5 -2.8
H -2.4 -1.2 2.4
H 3.0 1.0 0.0
H 2.0 2.7 1.6
H -1.8 2.1 -0.0
H -0.8 0.9 -2.0

24
product, 49 kcal/mol relative to the reactant
C -0.4 -0.9 1.7
C -1.4 -1.0 0.5
O -2.6 -1.4 0.8
C -1.0 -0.8 -0.9
C 0.2 -1.6 -1.3
O 0.1 -2.9 -1.4
C 1.4 -0.8 -1.6
O -1.0 -1.2 2.9
C 1.1 0.5 -0.9
C 1.8 1.2 0.0
C 1.2 2.2 0.8
N -0.2 2.5 0.7
C -0.9 1.8 -0.2
C -0.4 0.7 -1.1
H 0.4 -1.6 1.5
H -0.0 0.1 1.7
H -1.8 -1.0 -1.5
H 2.3 -1.3 -1.2
H 1.5 -0.7 -2.7
H -1.9 -1.4 2.6
H 2.8 1.0 0.2
H 1.7 2.8 1.5
H -2.0 2.0 -0.2
H -0.7 0.9 -2.1

Changing bonds at start, saddle and product (Å; atoms numbered as listed): C4–C14 4.18, 1.84, 1.59


NC1N2CNN1C2 → C=NCN/N=C\N

15
reactant, positions in Å
N -0.9 1.6 0.9
C -0.8 0.7 -0.2
N -0.7 -0.9 -0.0
C 0.5 -0.9 0.8
N 1.3 0.3 0.3
N 0.5 0.6 -0.9
C 0.0 -0.7 -1.3
H -0.1 1.5 1.5
H -1.8 1.5 1.3
H -1.6 0.8 -0.9
H 0.2 -0.6 1.9
H 1.0 -1.8 0.8
H 2.2 -0.1 -0.1
H -0.7 -0.6 -2.2
H 0.8 -1.4 -1.5

15
transition state, 20 kcal/mol above the reactant
N -0.8 1.9 0.7
C -0.8 1.1 -0.3
N -0.6 -1.4 0.0
C 0.5 -1.3 0.9
N 1.1 0.2 0.5
N 0.4 0.5 -0.7
C -0.1 -0.9 -1.2
H 0.0 1.8 1.3
H -1.6 2.4 1.0
H -1.6 1.0 -1.0
H 0.2 -1.2 1.9
H 1.3 -1.9 0.7
H 2.1 -0.0 0.1
H -0.9 -0.8 -2.0
H 0.8 -1.4 -1.6

15
product, -21 kcal/mol relative to the reactant
N -0.2 2.6 0.9
C -0.1 2.0 -0.3
N -0.6 -2.0 0.1
C 0.7 -1.3 0.4
N 0.4 0.1 0.7
N 0.2 0.8 -0.5
C -0.7 -2.4 -1.1
H -0.5 2.0 1.6
H -0.8 3.5 0.9
H -0.3 2.7 -1.2
H 1.1 -1.7 1.2
H 1.3 -1.4 -0.5
H 1.1 0.5 1.2
H -1.6 -3.0 -1.3
H -0.0 -2.3 -1.9

Bond lengths, start to saddle to product (Å; atoms in order): C2–N3 1.55, 2.53, 4.09; N6–C7 1.50, 1.53, 3.41